Computed reactions, easiest found (gas phase, no zero-point energy; reactants and products apart; closed-shell steps only; machine-learned potential)

reaction, reaction energy, barrier (kJ/mol)
C=CN(C)C=C(C)C>>[CH-]=C[NH+](C)C=C(C)C,276 ± 2,305 ± 2
C=CC1=C(S)C1.N=C(F)C=O>>C=C[C@]1([C@@](N)(F)C=O)CC1=S,-134 ± 3,65 ± 3
C=CC1=C(S)C1.N=C(F)C=O>>C=C[C@]1([C@H](O)C(=N)F)CC1=S,-126 ± 3,66 ± 3
CC=C=C(C=S)SN>>CC#C/C(=C\S)SN,-5 ± 2,130 ± 2
CC=C=C(C=S)SN>>CCC1=S(=N)=C1C=S,147 ± 2,202 ± 2
CC=C=C(C=S)SN>>C#C/C(=C\SC)SN,21 ± 2,293 ± 2
C#CC(C)NS.C=C(PC)SC>>C=C(C/C(=P/C)SC)C(C)NS,-164 ± 4,122 ± 4
C=CC(=C)C(O)CS>>C=C/C(C)=C/O.C=S,96 ± 2,146 ± 2
C=CC(=C)C(O)CS>>OC(CS)C1=CCC1,35 ± 2,185 ± 2
C=CC(=C)C(O)CS>>CC1=CCSCC1O,-87 ± 2,210 ± 9
C=CC(=C)C(O)CS>>C/C=C1\CSCC1O,-72 ± 2,211 ± 3
C=CC(=C)C(O)CS>>C=C1CCSCC1O,-72 ± 2,260 ± 2
C=CC(=C)C(O)CS>>C=C1[C@@H](C)SC[C@H]1O,-69 ± 2,282 ± 2
C=CC(=C)C(O)CS>>C=C1[C@H](C)O[C@H]1CS,38 ± 2,300 ± 2
C[C@H]1CCCC[C@]1(C)C=O>>C/C=C\CCC/C(C)=C\O,122 ± 2,299 ± 2
C[C@H]1CCCC[C@]1(C)C=O>>CCCCC(C)C(C)=C=O,91 ± 2,387 ± 2
C[C@H]1CCCC[C@]1(C)C=O>>C=CC(C)(C=O)CCCC,98 ± 2,418 ± 9
C[C@H]1CCCC[C@]1(C)C=O>>C=C(C=O)C(C)CCCC,78 ± 2,502 ± 2
C=C(C)C1=N[SiH2][SiH2]CC1>>CC(C)=C1CC[SiH]2[SiH2]N12,18 ± 3,250 ± 3
C=C(C)C1=N[SiH2][SiH2]CC1>>C=C(C)[C@H]1CC[Si@H]2[SiH2]N12,39 ± 3,281 ± 3
C#CC(=C=C=C)C(=O)CN>>NCC(=O)C1=C=CCC#C1,197 ± 3,243 ± 3
[BH3-]/[N+](C)=C\CC=C>>BN(C)CCC=C,-107 ± 2,122 ± 2
[BH3-]/[N+](C)=C\CC=C>>[BH3-][N+](=C)[C@H]1C[C@H]1C,38 ± 2,216 ± 2
[BH3-]/[N+](C)=C\CC=C>>B/[N+]([CH2-])=C\CC=C.[H][H],254 ± 9,291 ± 3
[BH3-]/[N+](C)=C\CC=C>>CC1[BH2-][N+](C)=CC1,-110 ± 2,298 ± 3
[BH3-]/[N+](C)=C\CC=C>>C#C.[BH3-][NH+](C)C=C,198 ± 2,317 ± 2
CC(Br)C1=NS1>>CC(Br)C#[N+][S-],-33 ± 2,127 ± 2
CC(Br)C1=NS1>>CC1S/C1=N/Br,5 ± 2,132 ± 2
CC(Br)C1=NS1>>CC(Br)N=C=S,-153 ± 2,163 ± 9
N/C=C(/CN)CCCN>>N=CC(CN)CCCN,3 ± 3,309 ± 3
N/C=C(/CN)CCCN>>C=CC/C(=C\N)CN.N,58 ± 3,319 ± 3
N/C=C(/CN)CCCN>>C=N.CC/C(=C\N)CN,93 ± 3,439 ± 3
CCC(C)(C)C(C)(C)OC>>C=O.CCC(C)(C)C(C)C,39 ± 2,361 ± 9